N#CC1=CC(=O)NC1=O with 13 partners: lowest calculated barriers found (electronic energies, gas phase; relative to separate molecules; machine-learned potential, ±0.04 eV)

| partner | products | barrier (eV) | reaction energy (eV) |
|---|---|---|---|
| formaldehyde oxide | O=C1C=C(C2=NCOO2)C(=O)N1 | -0.22 | -2.44 |
| dimethylamine | C[NH+](C)C1C(=O)NC([O-])=C1C#N | 0.04 | -0.20 |
| nitrone | CN1C[C@]2(C#N)C(=O)NC(=O)[C@@H]2O1 | 0.20 | -1.35 |
| ozone | N#C[C@]12OOO[C@H]1C(=O)NC2=O | 0.29 | -1.82 |
| N,N-dimethylvinylamine | C[N+](C)=CCC1C(=O)NC([O-])=C1C#N | 0.31 | -0.34 |
| hydroxylamine | N#CC1=C([O-])NC(=O)C1[NH2+]O | 0.36 | 0.19 |
| isoprene | CC1=CC[C@H]2C(=O)NC(=O)[C@@]2(C#N)C1 | 0.41 | -2.04 |
| phosphaethene | O=C1NC(=O)C2CPN=C=C12 | 0.80 | -0.53 |
| hydrogen chloride | N#CC1=CC(=O)NC1(O)Cl | 1.05 | 0.12 |
| formic acid | N#CC1=CC(=O)N=C1OC(O)O | 1.14 | 0.72 |
| furan | O=C1C=C(C2=N[C@H]3C=C[C@@H]2O3)C(=O)N1 | 1.37 | 0.36 |
| 1,3-butadiene | N#CC1=CC2(CC=CCO2)NC1=O | 1.37 | -0.65 |
| hydrogen cyanide | N#CC1=CC(=O)N=C1OC=N | 1.42 | 0.68 |